Calculated reaction path (gas phase, electronic energies; ±0.02 eV)

CC#CC1=NCC1O → C=N/C(C#CC)=C/O (ring opening)

Start (Å)
C 2.4 -1.8 -1.7
C 1.4 -1.2 -0.9
C 0.5 -0.7 -0.2
C -0.5 -0.1 0.6
N -0.9 -0.4 1.8
C -1.8 0.8 1.8
C -1.4 1.1 0.3
O -0.9 2.3 -0.0
H 2.7 -1.1 -2.5
H 3.3 -2.0 -1.2
H 2.0 -2.7 -2.2
H -2.9 0.5 2.0
H -1.5 1.6 2.5
H -2.2 0.8 -0.4
H -0.2 2.5 0.6

Saddle point (Å), 1.20 eV above the start
C 2.7 -1.4 -1.4
C 1.5 -1.0 -0.7
C 0.4 -0.6 -0.2
C -0.8 -0.2 0.5
N -1.3 -0.6 1.5
C -2.0 0.5 2.0
C -1.5 1.0 0.0
O -1.0 2.0 -0.7
H 3.0 -0.7 -2.1
H 3.5 -1.5 -0.6
H 2.5 -2.4 -1.9
H -2.9 0.4 2.5
H -1.4 1.3 2.3
H -2.6 0.8 -0.2
H -0.1 2.1 -0.5

Product (Å), -0.27 eV from the start
C 2.8 -1.2 -1.0
C 1.5 -0.8 -0.5
C 0.4 -0.4 -0.1
C -0.9 0.1 0.3
N -1.6 -0.6 1.3
C -2.1 0.1 2.2
C -1.4 1.1 -0.4
O -0.8 1.8 -1.4
H 3.2 -0.5 -1.7
H 3.5 -1.3 -0.2
H 2.7 -2.2 -1.5
H -2.7 -0.4 3.0
H -2.1 1.2 2.3
H -2.4 1.5 -0.1
H 0.0 1.4 -1.5

Changing bonds at start, saddle and product (Å; atoms numbered as listed): C6–C7 1.55, 2.08, 2.87